Calculated start, saddle point and product (electronic energies, gas phase; ±0.02 eV)

O=C=CC(=S)Cl → O=C1C=C(Cl)S1 (ring closure (ring of 4))

Reactant (Å):
O 1.930 -1.253 -0.959
C 0.906 -0.837 -0.653
C -0.304 -0.378 -0.320
C -0.372 0.709 0.612
S 0.889 1.448 1.313
Cl -2.022 1.180 0.935
H -1.168 -0.845 -0.766

Transition state (Å), 0.29 eV above it:
O 1.970 -1.076 -0.806
C 1.004 -0.569 -0.418
C -0.381 -0.412 -0.353
C -0.526 0.632 0.539
S 0.951 1.203 1.105
Cl -2.049 1.245 0.990
H -1.109 -0.997 -0.893

Product (Å), at 0.15 eV:
O 1.971 -0.990 -0.731
C 1.053 -0.405 -0.274
C -0.410 -0.432 -0.372
C -0.632 0.582 0.491
S 1.009 1.047 0.973
Cl -2.065 1.285 1.025
H -1.066 -1.062 -0.948

Changing bonds at start, saddle and product (Å; atoms numbered as listed): C2–S5 3.01, 2.34, 1.91


C[C@H]1SCS[C@H]2C[C@@H]12 → CC1=CC[CH-][SH+]CS1

Reactant (Å):
C 1.103 1.387 -1.551
C 0.826 0.171 -0.677
S 1.381 0.644 0.994
C 0.629 -0.592 2.105
S -0.016 -2.069 1.325
C -1.125 -1.326 0.142
C -1.651 0.080 0.246
C -0.614 -0.271 -0.790
H 0.466 2.219 -1.255
H 2.143 1.702 -1.470
H 0.900 1.144 -2.595
H 1.456 -0.660 -0.998
H 1.406 -0.933 2.787
H -0.159 -0.115 2.684
H -1.795 -2.073 -0.260
H -2.665 0.247 -0.085
H -1.333 0.699 1.070
H -0.953 -0.334 -1.819

Transition state (Å), 2.35 eV above it:
C 1.555 0.900 -1.679
C 0.554 0.598 -0.592
S 1.048 1.132 1.059
C 0.616 -0.372 2.013
S 0.148 -1.724 0.893
C -1.427 -1.330 0.504
C -1.769 0.121 0.210
C -0.788 0.424 -0.862
H 1.708 1.975 -1.782
H 2.521 0.448 -1.465
H 1.190 0.521 -2.634
H 0.886 -0.899 -0.153
H 1.476 -0.692 2.597
H -0.239 -0.195 2.659
H -1.961 -2.138 0.024
H -2.798 0.186 -0.134
H -1.648 0.766 1.079
H -1.073 0.199 -1.884

Product (Å), at 2.12 eV:
C 1.478 1.221 -1.681
C 0.486 0.821 -0.626
S 1.099 1.095 1.025
C 0.647 -0.389 1.977
S 0.129 -1.828 0.986
C -1.429 -1.460 0.592
C -1.749 -0.061 0.113
C -0.750 0.380 -0.909
H 1.799 2.254 -1.539
H 2.369 0.597 -1.638
H 1.027 1.139 -2.669
H 1.063 -1.465 0.010
H 1.527 -0.671 2.555
H -0.195 -0.202 2.638
H -2.022 -2.322 0.330
H -2.752 -0.051 -0.307
H -1.743 0.645 0.951
H -0.987 0.215 -1.954

Bond lengths, start to saddle to product (Å; atoms in order): C2–H12 1.09, 1.59, 2.44; C6–C8 1.50, 2.31, 2.47; S5–H12 3.09, 1.52, 1.40


CSC(S)COCP → CS.PCOCC=S (loss of methanethiol)

Reactant (Å):
C -2.468 0.135 -0.764
S -2.110 0.372 0.981
C -0.595 1.342 0.884
S -0.834 3.043 0.260
C 0.492 0.739 0.010
O 0.738 -0.581 0.423
C 1.776 -1.179 -0.328
P 1.843 -2.963 0.174
H -2.462 1.088 -1.289
H -3.465 -0.294 -0.816
H -1.762 -0.559 -1.216
H -0.238 1.392 1.910
H -1.820 3.347 1.109
H 0.183 0.759 -1.044
H 1.400 1.349 0.102
H 1.550 -1.138 -1.400
H 2.723 -0.659 -0.160
H 2.638 -2.790 1.328
H 2.954 -3.273 -0.645

Transition state (Å), 1.57 eV above it:
C -2.226 0.285 -0.723
S -1.972 0.608 1.021
C -0.364 1.556 0.973
S -0.890 3.190 0.448
C 0.642 0.883 0.074
O 0.717 -0.490 0.417
C 1.636 -1.192 -0.400
P 1.471 -2.988 0.032
H -1.976 1.196 -1.266
H -3.272 0.028 -0.857
H -1.595 -0.553 -1.005
H -0.035 1.507 2.012
H -2.393 1.997 0.938
H 0.353 1.004 -0.974
H 1.607 1.379 0.216
H 1.377 -1.072 -1.459
H 2.649 -0.812 -0.252
H 2.318 -2.973 1.162
H 2.493 -3.421 -0.841

Product (Å), at 0.82 eV:
C -2.383 -0.028 -0.439
S -2.426 -0.148 1.366
C 0.251 2.116 0.703
S -0.324 3.552 0.247
C 1.042 1.213 -0.190
O 0.888 -0.118 0.254
C 1.660 -1.019 -0.513
P 1.190 -2.723 0.051
H -2.209 0.996 -0.759
H -3.300 -0.410 -0.877
H -1.549 -0.648 -0.756
H 0.102 1.741 1.713
H -3.497 0.630 1.551
H 0.716 1.326 -1.228
H 2.097 1.513 -0.136
H 1.411 -0.932 -1.578
H 2.726 -0.811 -0.394
H 1.977 -2.733 1.223
H 2.174 -3.382 -0.722

Changing bonds at start, saddle and product (Å; atoms numbered as listed): S2–C3 1.80, 1.87, 3.57; S4–H13 1.34, 1.98, 4.51; S2–H13 2.99, 1.46, 1.34